Computed reactions, easiest found (gas phase, no zero-point energy; products apart; machine-learned potential, ±0.6 kcal/mol)

{
  "reactant": "C=C1NNCN1SC",
  "reactions_kcal_mol": [
    {
      "product": "C=S.CC1=NCNN1",
      "barrier": 37.1,
      "reaction_energy": 6.9
    },
    {
      "product": "CSN1CNN=C1C",
      "barrier": 62.6,
      "reaction_energy": -12.7,
      "type": "[1,3] hydrogen shift"
    },
    {
      "product": "C=NN/C(C)=N/SC",
      "barrier": 68.4,
      "reaction_energy": -4.6
    },
    {
      "product": "C=NNC(=C)NSC",
      "barrier": 71.9,
      "reaction_energy": 6.0
    }
  ]
}